Calculated reaction path (gas phase, electronic energies; ±3 kJ/mol)

CC([SiH3])P1C=CNCO1 → C=N/C=C\P(O)C(C)[SiH3]

Reactant (Å):
C 0.784 2.684 -0.522
C 0.879 1.263 0.055
Si -0.119 1.126 1.645
P 0.409 0.011 -1.209
C 1.060 -1.483 -0.420
C 0.265 -2.443 0.077
N -1.114 -2.486 -0.124
C -1.654 -1.500 -1.012
O -1.185 -0.181 -0.744
H 1.088 3.429 0.213
H -0.240 2.912 -0.819
H 1.418 2.796 -1.401
H 1.924 1.041 0.299
H -0.269 -0.263 2.116
H -1.444 1.747 1.465
H 0.598 1.891 2.692
H 2.134 -1.597 -0.332
H 0.666 -3.282 0.633
H -1.655 -2.658 0.708
H -1.370 -1.772 -2.034
H -2.735 -1.487 -0.923

Transition state (Å), 191 kJ/mol above it:
C 0.876 2.844 -0.320
C 0.923 1.383 0.150
Si -0.176 1.138 1.648
P 0.288 0.274 -1.214
C 1.047 -1.261 -0.503
C 0.354 -2.328 -0.098
N -1.098 -2.243 -0.100
C -1.819 -2.547 -1.102
O -1.219 0.126 -0.903
H 1.176 3.536 0.469
H -0.136 3.111 -0.629
H 1.535 2.998 -1.174
H 1.951 1.109 0.407
H -0.477 -0.290 1.929
H -1.442 1.884 1.545
H 0.527 1.636 2.859
H 2.129 -1.357 -0.482
H 0.738 -3.260 0.291
H -1.521 -1.680 0.633
H -1.350 -3.008 -1.958
H -2.872 -2.316 -1.086

Product (Å), at 29 kJ/mol:
C 0.916 2.967 0.044
C 0.898 1.442 0.232
Si -0.189 0.976 1.693
P 0.388 0.629 -1.353
C 0.956 -1.050 -0.974
C 0.237 -2.161 -0.746
N -1.162 -2.121 -0.642
C -1.768 -3.207 -0.362
O -1.233 0.527 -1.215
H 1.232 3.479 0.953
H -0.081 3.332 -0.211
H 1.591 3.255 -0.761
H 1.914 1.089 0.440
H -0.502 -0.467 1.722
H -1.444 1.749 1.652
H 0.523 1.320 2.945
H 2.033 -1.170 -1.027
H 0.716 -3.131 -0.622
H -1.508 -0.368 -0.925
H -1.234 -4.145 -0.204
H -2.847 -3.202 -0.275

Changing bonds at start, saddle and product (Å; atoms numbered as listed): N7-H19 1.01, 1.02, 1.81; C8-O9 1.43, 2.75, 3.87; O9-H19 2.91, 2.39, 0.98